SC1=CC1 with 6 partners: lowest calculated barriers found (electronic energies, gas phase; relative to separate molecules; products apart, ions in contact; machine-learned potential, ±0.5 kcal/mol)

| partner | products | barrier (kcal/mol) | reaction energy (kcal/mol) |
|---|---|---|---|
| dimethylamine | C[NH2+]C.[S-]C1=CC1 | 5.4 | -2.0 |
| borane | [BH2-]=CC(C)=[SH+] | 8.2 | -74.5 |
| N,N-dimethylvinylamine | CC(SC1=CC1)N(C)C | 11.1 | -22.9 |
| boron trifluoride | FB(F)[C@@H]1C[C@@]1(F)S | 17.9 | -5.9 |
| acetic acid | CC(O)(O)C1CC1=S | 27.1 | -16.0 |
| hydrogen fluoride | CC=C=S.F | 30.9 | -31.1 |